Calculated reactions, lowest barriers found (electronic energies, gas phase; products apart; ±0.7 kcal/mol)

Reactant: CCC(O)(O)C1(O)NC1=O
Product: CCC(O)(O)C(=O)C(N)=O
Reaction energy: -42.3 kcal/mol
Barrier: 14.1 kcal/mol

Reactant: CCC(O)(O)C1(O)NC1=O
Product: CCC(O)(O)C(=O)C(=N)O
Reaction energy: -26.7 kcal/mol
Barrier: 16.7 kcal/mol

Reactant: CCC(O)(O)C1(O)NC1=O
Product: CCC(O)(O)C(=N)O.[C-]#[O+]
Reaction energy: -25.8 kcal/mol
Barrier: 27.6 kcal/mol

Reactant: CCC(O)(O)C1(O)NC1=O
Product: CCC(=O)C1(O)NC1=O.O
Reaction energy: 6.9 kcal/mol
Barrier: 44.4 kcal/mol